Substituent effects on [R]CC#N with 1,3-butadiene ([4+2] cycloaddition), calculated (electronic energies, gas phase; relative to separate molecules; lowest routes found; from a machine-learned potential, ±3 kJ/mol)

R = silyl: C=CC=C.N#CC[SiH3] → [SiH3]CC1=NCC=CC1

| R | barrier (kJ/mol) | reaction energy (kJ/mol) |
|---|---|---|
| mercapto | 116 | -109 |
| dimethylamino | 116 | -94 |
| trifluoromethyl | 117 | -109 |
| ethynyl | 121 | -108 |
| 2-thienyl | 125 | -101 |
| fluoromethyl | 125 | -96 |
| silyl | 127 | -90 |
| H | 130 | -87 |